[R]CC#N with cyanide (hydrogen transfer between molecules): calculated barriers for 6 substituents R (gas phase, electronic energies; relative to the pair in contact; lowest routes found; ±0.7 kcal/mol)

R = trifluoromethyl: N#CCC(F)(F)F.[C-]#N → C#N.N#C[CH-]C(F)(F)F

barrier, kcal/mol
N#CCOC(F)(F)F.[C-]#N → C#N.N#C[CH-]OC(F)(F)F: 10.8
CS(=O)(=O)CC#N.[C-]#N → C#N.CS(=O)([O-])=CC#N: 6.3
N#CCc1ccc(C(F)(F)F)cc1.[C-]#N → C#N.N#C[CH-]c1ccc(C(F)(F)F)cc1: 9.5
COC(=O)CC#N.[C-]#N → C#N.CO/C([O-])=C\C#N: 4.0
Cc1ccc(CC#N)cc1.[C-]#N → C#N.Cc1ccc([CH-]C#N)cc1: 11.8
N#CCC(F)(F)F.[C-]#N → C#N.N#C[CH-]C(F)(F)F: 7.0